Computed barriers and reaction energies (electronic energies, gas phase; products apart; machine-learned potential, ±0.6 kcal/mol)

reactant: O=[CH:1][O:2][C:3]1([Cl:4])CNCO1
product: C1NC[C:3](=[O:2])O1.O=[CH:1][Cl:4]
bonds: broken C1–O2, C3–Cl4; formed C1–Cl4
barrier: 29.3 kcal/mol
reaction energy: 4.2 kcal/mol

reactant: O=[CH:1][O:2][C:3]1(Cl)CNC[O:4]1
product: O=[CH:1][O:4]CNC[C:3](Cl)=[O:2]
bonds: broken C1–O2, C3–O4; formed C1–O4
barrier: 46.0 kcal/mol
reaction energy: -5.0 kcal/mol